Computed reactions, easiest found (gas phase, electronic energies; reactants and products apart; closed-shell steps only; from a machine-learned potential)

From C#CC[Si](C)(C)Cl.C#[N+][O-]

| product | barrier (kcal/mol) | reaction energy (kcal/mol) | kind |
|---|---|---|---|
| C[Si](C)(Cl)Cc1ccno1 | 13.6 ± 0.7 | -80.9 ± 0.7 | [3+2] cycloaddition |
| C#CC[Si](C)(C)Cl.[C-]#[N+]O | 55.9 ± 0.7 | 14.7 ± 0.7 | hydrogen shift, carried by another molecule |

* * *

From C#[N+][O-].C[Si](C)(C)Cl

| product | barrier (kcal/mol) | reaction energy (kcal/mol) | kind |
|---|---|---|---|
| C[Si](C)(C)O/N=C\Cl | 32.5 ± 0.6 | -22.3 ± 0.6 |  |
| C#N.CO[Si](C)(C)Cl | 53.5 ± 0.6 | -69.3 ± 0.6 |  |
| C[Si](C)(C)/[N+]([O-])=C\Cl | 56.8 ± 0.6 | 4.4 ± 0.6 |  |

* * *

From C#[N+][O-].C[Si](C)(Cl)CCO

| product | barrier (kcal/mol) | reaction energy (kcal/mol) | kind |
|---|---|---|---|
| C[Si](C)(CCO)O/N=C\Cl | 33.0 ± 0.7 | -22.0 ± 0.7 |  |
| C[Si](Cl)(C/C=N\O)CCO | 41.3 ± 0.7 | -34.8 ± 0.7 | addition |
| C[Si](C)(Cl)CC(O)/C=N\O | 53.9 ± 0.7 | -34.6 ± 0.7 | addition |
| C[Si](C)(Cl)CCO.[C-]#[N+]O | 63.1 ± 0.7 | 14.7 ± 0.7 | hydrogen shift, carried by another molecule |

* * *

From CC#CC[Si](C)(C)Cl.c1ccoc1

| product | barrier (kcal/mol) | reaction energy (kcal/mol) | kind |
|---|---|---|---|
| C=C=C(C[Si](C)(C)Cl)C1CC=CO1 | 39.1 ± 0.9 | -2.8 ± 0.9 | addition |
| CC(=C=C[Si](C)(C)Cl)C1C=COC1 | 42.7 ± 0.9 | -7.1 ± 0.9 | addition |
| C[Si](C)(Cl)CC#CCC1C=CCO1 | 67.1 ± 0.9 | -3.3 ± 0.9 | addition |
| C=C(C(C)c1ccoc1)[Si](C)(C)Cl | 79.6 ± 0.9 | -31.7 ± 0.9 |  |

* * *

From C[Si](C)(Cl)CS.c1ccoc1

| product | barrier (kcal/mol) | reaction energy (kcal/mol) | kind |
|---|---|---|---|
| C[Si](C)(Cl)CSC1C=COC1 | 44.9 ± 0.9 | -5.3 ± 0.8 | addition |
| C[Si](C)(Cl)CSC1CC=CO1 | 48.0 ± 0.8 | -6.6 ± 0.8 | addition |
| C[Si](C)(Cl)[C@@H](S)[C@H]1C=CCO1 | 58.0 ± 0.8 | -4.1 ± 0.8 | addition |
| C[Si@@](Cl)(CS)C[C@@H]1C=CCO1 | 64.9 ± 0.8 | -2.0 ± 0.8 | addition |
| CS.C[Si](C)(Cl)c1ccco1 | 85.5 ± 0.8 | -2.0 ± 0.8 |  |
| C[Si@@](Cl)(CS)C[C@@H]1CC=CO1 | 96.1 ± 0.8 | -6.3 ± 0.8 | addition |

* * *

From C[Si](C)(Cl)CC(=O)O.c1ccoc1

| product | barrier (kcal/mol) | reaction energy (kcal/mol) | kind |
|---|---|---|---|
| C[Si](C)(Cl)CC(=O)OC1CC=CO1 | 38.1 ± 0.9 | -1.9 ± 0.9 | addition |
| C[Si](C)(Cl)CC(=O)OC1C=COC1 | 40.2 ± 0.9 | 1.3 ± 0.9 | addition |
| C[Si](C)(Cl)/C=C(/O)OC1CC=CO1 | 52.7 ± 0.9 | 20.3 ± 0.9 | addition |
| C[Si](C)(Cl)[C@@H](C(=O)O)[C@@H]1C=CCO1 | 57.6 ± 0.9 | -2.3 ± 0.9 | addition |

* * *

From C#CCC[Si](C)(C)Cl.c1ccoc1

| product | barrier (kcal/mol) | reaction energy (kcal/mol) | kind |
|---|---|---|---|
| C[Si](C)(Cl)CCC1=C[C@@H]2C=C[C@H]1O2 | 29.3 ± 0.9 | -12.4 ± 0.9 | [4+2] cycloaddition |
| C[Si](C)(Cl)CCC#CC1C=CCO1 | 48.7 ± 0.9 | -3.4 ± 0.9 | addition |
| C#CC[C@@H]([C@H]1C=CCO1)[Si](C)(C)Cl | 63.0 ± 0.9 | -4.1 ± 0.9 | addition |
| C#CC[C@@H]([C@H]1C=COC1)[Si](C)(C)Cl | 105.2 ± 1.0 | -3.8 ± 0.9 | addition |

* * *

From CC(=O)NC[Si](C)(C)Cl.c1ccoc1

| product | barrier (kcal/mol) | reaction energy (kcal/mol) | kind |
|---|---|---|---|
| CNC(C)=O.C[Si](C)(Cl)c1ccco1 | 75.0 ± 1.0 | -0.2 ± 1.0 |  |

* * *

From C[Si](C)(Cl)CC#N.c1ccoc1

| product | barrier (kcal/mol) | reaction energy (kcal/mol) | kind |
|---|---|---|---|
| C[Si](C)(Cl)CC1=N[C@@H]2C=C[C@H]1O2 | 35.4 ± 0.8 | 14.8 ± 0.8 | [4+2] cycloaddition |
| C[Si](C)(Cl)C=C=NC1C=COC1 | 46.5 ± 0.9 | 19.6 ± 0.8 | addition |
| C[Si](C)(Cl)[C@@H](C#N)[C@@H]1CC=CO1 | 74.2 ± 0.9 | -5.2 ± 0.8 | addition |
| CC#N.C[Si](C)(Cl)c1ccco1 | 78.6 ± 0.8 | -2.0 ± 0.8 |  |

* * *

From C[Si](C)(Cl)CBr.c1ccoc1

| product | barrier (kcal/mol) | reaction energy (kcal/mol) | kind |
|---|---|---|---|
| C[Si](C)(CBr)c1ccoc1.Cl | 52.6 ± 0.8 | 23.6 ± 0.8 |  |
| C[Si](C)(Cl)[C@@H](Br)[C@@H]1C=CCO1 | 61.2 ± 0.8 | -4.0 ± 0.8 | addition |
| C[Si](C)(Cl)[C@@H](Br)[C@H]1C=CCO1 | 62.7 ± 0.8 | -4.1 ± 0.8 | addition |
| C[Si@@](Cl)(CBr)C[C@@H]1C=CCO1 | 64.4 ± 0.8 | -2.9 ± 0.8 | addition |
| C[Si](C)(Cl)[C@@H](Br)[C@@H]1CC=CO1 | 88.3 ± 0.8 | -6.3 ± 0.8 | addition |

* * *

From C[Si](C)(Cl)CC(=O)O.NN

| product | barrier (kcal/mol) | reaction energy (kcal/mol) | kind |
|---|---|---|---|
| C[Si](C)(Cl)CC(=O)NN.O | 36.0 ± 0.7 | -7.2 ± 0.7 |  |
| C[Si](C)(Cl)CC(O)(O)NN | 41.1 ± 0.7 | -1.0 ± 0.7 | addition |
| C.C[Si](Cl)(CC(=O)O)NN | 54.9 ± 0.7 | -16.9 ± 0.7 |  |

* * *

From C[Si](C)(C)Cl.NN

| product | barrier (kcal/mol) | reaction energy (kcal/mol) | kind |
|---|---|---|---|
| C.[CH2-][Si](C)(Cl)[NH2+]N | 79.0 ± 0.5 | 36.5 ± 0.5 |  |